Lowest calculated barriers found (gas phase, no zero-point energy; products apart; from a machine-learned potential, ±2 kJ/mol)

reactant: NC(=S)/C(=C\O)CO
product: N=C(S)/C(=C\O)CO
reaction energy: 93 kJ/mol
barrier: 208 kJ/mol

reactant: NC(=S)/C(=C\O)CO
product: NC1(S)OC/C1=C/O
reaction energy: 150 kJ/mol
barrier: 276 kJ/mol

reactant: NC(=S)/C(=C\O)CO
product: C=O.NC(S)=C=CO
reaction energy: 271 kJ/mol
barrier: 291 kJ/mol

reactant: NC(=S)/C(=C\O)CO
product: N=C(S)C(C=O)CO
reaction energy: 72 kJ/mol
barrier: 295 kJ/mol

reactant: NC(=S)/C(=C\O)CO
product: NC(=S)C(C=O)CO
reaction energy: 26 kJ/mol
barrier: 332 kJ/mol

reactant: NC(=S)/C(=C\O)CO
product: N=C1S[C@@H](O)[C@@H]1CO
reaction energy: 73 kJ/mol
barrier: 359 kJ/mol

reactant: NC(=S)/C(=C\O)CO
product: C=O.NC(=S)/C=C\O
reaction energy: 92 kJ/mol
barrier: 376 kJ/mol

* * *

reactant: OC/C(O)=C(Br)/N=C\S
product: OCC(O)/C(Br)=N\C=S
reaction energy: 4 kJ/mol
barrier: 119 kJ/mol